[R]CC([SiH3])C#N: computed barriers against R (gas phase, no zero-point energy; closed-shell steps only; lowest routes found; ±0.5 kcal/mol)

R = 2-hydroxyethyl: N#CC([SiH3])CCCO → N=C=C([SiH3])CCCO

| R | barrier (kcal/mol) | reaction energy (kcal/mol) |
|---|---|---|
| methylthio | 84.6 | 18.5 |
| chloro | 85.0 | 19.2 |
| chloromethyl | 86.4 | 20.9 |
| oxiranyl | 86.8 | 20.4 |
| H | 87.0 | 20.7 |
| aminomethyl | 88.6 | 21.7 |
| 2-hydroxyethyl | 88.7 | 22.1 |
| methoxy | 89.6 | 21.1 |